Lowest calculated barriers found (gas phase, no zero-point energy; relative to the pair in contact; products in contact; closed-shell steps only)

reaction, barrier, reaction energy (kcal/mol)
CC(=O)F.[Br-]>>CBr.[C-]#[O+].[F-],61.5 ± 0.3,50.7 ± 0.4
O=C(F)Cc1cccs1.[Br-]>>O=C(F)C/C(Br)=C\C=C/[S-],63.3 ± 0.8,40.9 ± 0.8
O=C(F)Cc1cccs1.[Br-]>>Brc1cccs1.C=C([O-])F,75.7 ± 0.9,54.7 ± 0.8
O=C(F)Cc1cccs1.[Br-]>>C=C1SC=CC1Br.[C-]#[O+].[F-],80.0 ± 0.7,68.0 ± 0.8
O=C(F)CC1CC1.[Br-]>>BrCC1CC1.[C-]#[O+].[F-],63.9 ± 0.6,48.3 ± 0.7
O=C(F)CC1CC1.[Br-]>>C=CCCBr.[C-]#[O+].[F-],66.8 ± 0.8,40.2 ± 0.7
O=C(F)CC1CC1.[Br-]>>[CH2-]C(CBr)CC(=O)F,73.7 ± 2.2,62.0 ± 0.8
O=C(F)CC1CC1.[Br-]>>O=C(F)C[CH-]CCBr,79.1 ± 2.1,57.4 ± 0.7
O=C(F)CC1CC1.[Br-]>>BrC1CC1.C=C([O-])F,90.0 ± 0.6,46.2 ± 0.7
O=C(F)CCCl.[Br-]>>O=C(F)CCBr.[Cl-],20.3 ± 0.5,6.1 ± 0.6
O=C(F)CCCl.[Br-]>>C=C.O=C(F)Br.[Cl-],65.9 ± 0.7,38.9 ± 0.6
O=C(F)CCCl.[Br-]>>ClCCBr.[C-]#[O+].[F-],66.4 ± 0.5,48.2 ± 0.6
N#CCCC(=O)F.[Br-]>>O=C(F)CCBr.[C-]#N,54.8 ± 0.6,42.2 ± 0.7
N#CCCC(=O)F.[Br-]>>N=C=CCC(=O)F.[Br-],55.6 ± 0.6,28.7 ± 0.6
N#CCCC(=O)F.[Br-]>>N#CCCBr.[C-]#[O+].[F-],66.5 ± 0.6,46.6 ± 0.7
N#CCCC(=O)F.[Br-]>>Br.N#C[CH-]CC(=O)F,75.6 ± 0.6,54.5 ± 0.6
C#CCCC(=O)F.[Br-]>>[O-]C1(F)C=C(Br)CC1,34.5 ± 0.6,14.0 ± 0.8
C#CCCC(=O)F.[Br-]>>C#CCCBr.[C-]#[O+].[F-],66.0 ± 0.6,47.9 ± 0.6